Computed reactions and their energies (gas phase, electronic energies; relative to the pair in contact; products in contact; machine-learned potential, ±0.6 kcal/mol)

{"reactant": "OCCC1CN1.[CH2-]C#N", "reactions_kcal_mol": [{"product": "CC#N.[O-]CCC1CN1", "reaction_energy": -0.1, "type": "hydrogen transfer between molecules"}, {"product": "CC#N.OC[CH-]C1CN1", "reaction_energy": 22.2, "type": "hydrogen transfer between molecules"}, {"product": "CC#N.OCCC1[CH-]N1", "reaction_energy": 29.6, "type": "hydrogen transfer between molecules"}, {"product": "[CH2-]C(CCO)NCC#N", "reaction_energy": 8.2}, {"product": "N#CCCCO.[CH-]1CN1", "reaction_energy": 34.2, "type": "substitution at carbon"}]}


{"reactant": "C[O-].FC(F)C1CN1", "reactions_kcal_mol": [{"product": "CO.FC(F)[C-]1CN1", "reaction_energy": 12.9, "type": "hydrogen transfer between molecules"}, {"product": "CO.[NH-]/C=C\\C(F)F", "reaction_energy": -28.7}]}


{"reactant": "O=[N+]([O-])C1CN1.[Cl-]", "reactions_kcal_mol": [{"product": "N=CCCl.O=N[O-]", "reaction_energy": -2.5}, {"product": "ClC1CN1.O=N[O-]", "reaction_energy": 6.5, "type": "substitution at carbon"}]}


{"reactant": "O=CC1CN1.O=[N+]=O", "reactions_kcal_mol": [{"product": "C=[NH+]/C=C\\O[N+](=O)[O-]", "reaction_energy": -29.2}]}


{"reactant": "C1N[C@@H]1[C@@H]1CO1.[CH2-]C#N", "reactions_kcal_mol": [{"product": "N#CCC[C@H]([O-])[C@@H]1CN1", "reaction_energy": -44.3}, {"product": "N#CCCO[CH-]C1CN1", "reaction_energy": 3.0}]}


{"reactant": "O=[N+]([O-])C1CN1.[NH4+]", "reactions_kcal_mol": [{"product": "N.O=[N+]([O-])C1C[NH2+]1", "reaction_energy": 0.9, "type": "hydrogen transfer between molecules"}]}


{"reactant": "C[C+](C)C.FC(F)C1CN1", "reactions_kcal_mol": [{"product": "CC(C)(C)F.F[CH+]C1CN1", "reaction_energy": 8.2, "type": "halogen transfer"}, {"product": "CC(C)(C)C/[NH+]=C/C(F)F", "reaction_energy": -49.5}, {"product": "C=[NH+]C(C)(C)C(C)C(F)F", "reaction_energy": -57.4}]}


{"reactant": "O=CC1CN1.[OH-]", "reactions_kcal_mol": [{"product": "O.O=[C-]C1CN1", "reaction_energy": 1.9, "type": "hydrogen transfer between molecules"}, {"product": "O.[O-]/C=C1/CN1", "reaction_energy": -3.6, "type": "hydrogen transfer between molecules"}]}